Reactions found by calculation (electronic energies, gas phase; products apart; closed-shell steps only; machine-learned potential)

CC[C@H](CN)[C@@:1](C)([F:2])[C@@H:3](C)N → CCC(CN)/[C:1](C)=[C:3](\C)N.[FH:2] (loss of hydrogen fluoride): broken C1-F2, C3-H4; formed F2-H4; ΔE 9.4 ± 0.8 kcal/mol   barrier 62.4 ± 0.8 kcal/mol

CC[C@H](CN)[C@@](C)(F)[C@@H:1]([CH3:2])[NH2:3] → CC[C@H](CN)[C@@](C)(F)[CH:1]=[NH:3].[CH4:2] (loss of methane): broken C1-C2, N3-H4; formed C2-H4; ΔE 14.9 ± 0.8 kcal/mol   barrier 88.0 ± 2.1 kcal/mol

C[C@@H](N)[C@](C)(F)[C@@H:3](CN)[CH2:2][CH3:1] → C[C@@H](N)[C@](C)(F)[CH2:3]CN.[CH2:1]=[CH2:2] (loss of ethylene): broken C1-H4, C2-C3; formed C3-H4; ΔE 22.8 ± 0.8 kcal/mol   barrier 113.6 ± 0.8 kcal/mol

CC[C@H:1]([CH2:2][NH2:3])[C@@:4](C)(F)[C@@H](C)N → CC[C@@H:1]([CH2:2][C@@:4](C)(F)[C@@H](C)N)[NH2:3] (rearrangement): broken C1-C4, C2-N3; formed C1-N3, C2-C4; ΔE -3.8 ± 0.8 kcal/mol   barrier 118.8 ± 0.8 kcal/mol